Easiest reactions found, calculated (electronic energies, gas phase; reactants and products apart; closed-shell steps only)

# C=C1C[C@@](CC)(CN)[C@@H]1C

| product | reaction energy (kJ/mol) | barrier (kJ/mol) | kind |
|---|---|---|---|
| CCC1(CC)CC=CNC1 | -90 ± 3 | 452 ± 3 |  |

---

# CO[C@@H](O)[C@]1(C)CO1

| product | reaction energy (kJ/mol) | barrier (kJ/mol) | kind |
|---|---|---|---|
| CC1(C=O)CO1.CO | 61 ± 1 | 202 ± 1 | loss of methanol |
| CO[C@@H](O)[C@@H](C)C=O | -83 ± 1 | 256 ± 8 |  |
| C=C(CO)C(O)OC | -23 ± 1 | 277 ± 1 |  |
| CO/C(O)=C(\C)CO | -42 ± 1 | 297 ± 1 |  |

---

# CC1=C(C)P(Cl)C1O

| product | reaction energy (kJ/mol) | barrier (kJ/mol) | kind |
|---|---|---|---|
| CC(=C/O)/C(C)=P/Cl | 14 ± 2 | 105 ± 2 | ring opening |
| C=C1C(C)=PC1O.Cl | 162 ± 2 | 201 ± 2 | loss of hydrogen chloride |
| C[C@@H]1P(Cl)[C@H]2O[C@@]12C | 70 ± 2 | 317 ± 3 |  |
| C=C1C(C)=CP1Cl.O | 64 ± 2 | 322 ± 2 | loss of water |
| C/C=C(\C)P(Cl)C=O | 9 ± 2 | 360 ± 2 |  |

---

# O=C1C(=O)[C@H]2C[C@@H]1O2

| product | reaction energy (kJ/mol) | barrier (kJ/mol) | kind |
|---|---|---|---|
| C=CC(=O)C(=O)C=O | -53 ± 1 | 185 ± 9 |  |
| O=C1C=CC(O)C1=O | -113 ± 1 | 310 ± 2 |  |
| O=CC(=O)C1C=CO1 | 51 ± 1 | 317 ± 2 |  |
| O=C1C(O)=C2CC1O2 | 257 ± 1 | 367 ± 2 | [1,3] hydrogen shift |

---

# C=C1[C@@H](O)[C@H](C)CC[C@@H]1O

| product | reaction energy (kJ/mol) | barrier (kJ/mol) | kind |
|---|---|---|---|
| C=C(C=O)C(O)CCCC | 48 ± 2 | 372 ± 2 |  |

---

# C=C(N)/C=N\N.N=C=C=CO

| product | reaction energy (kJ/mol) | barrier (kJ/mol) | kind |
|---|---|---|---|
| CC(N)(/C=N\N)C(=C=N)C=O | -179 ± 3 | 65 ± 3 | addition |

---

# CN1SN1C(N)N=O

| product | reaction energy (kJ/mol) | barrier (kJ/mol) | kind |
|---|---|---|---|
| CN(/N=C\N)SN=O | -137 ± 2 | 77 ± 3 |  |
| C/[N+]([S-])=N/C(N)N=O | -73 ± 2 | 133 ± 9 | ring opening |

---

# CC(C)C1C=CC1=O

| product | reaction energy (kJ/mol) | barrier (kJ/mol) | kind |
|---|---|---|---|
| CC(C)/C=C\C=C=O | -6 ± 1 | 132 ± 1 | ring opening |
| C=CC.O=C1C=CC1 | 111 ± 1 | 260 ± 1 | loss of propene |
| CC(C)=CCC=C=O | -2 ± 1 | 277 ± 2 |  |
| C=CC.OC1=CC=C1 | 315 ± 1 | 380 ± 1 | loss of propene |
| CC(C)C1=CC=C1O | 199 ± 1 | 399 ± 1 | [1,5] hydrogen shift |